Calculated barriers (gas phase, electronic energies; closed-shell steps only)

C/C=C(\C)C(C)(O)CO

| product | barrier (kcal/mol) |
|---|---|
| CC[C@]1(C)O[C@]1(C)CO | 67.1 ± 0.4 |
| CC[C@]1(C)OC[C@@]1(C)O | 67.9 ± 0.4 |
| C[C@H]1OC[C@@](C)(O)[C@@H]1C | 73.1 ± 0.4 |
| C.C/C=C(\C)C(=O)CO | 86.8 ± 0.4 |

---

C[S+](O)C1(C)CO1

| product | barrier (kcal/mol) |
|---|---|
| CSOCC(C)=[OH+] | 47.5 ± 0.5 |
| C=[S+]C1(C)CO1.O | 67.5 ± 0.5 |

---

S[C@]12CCSC[C@H]1C2

| product | barrier (kcal/mol) |
|---|---|
| S=C1CCCSCC1 | 56.7 ± 0.6 |
| CC1CSCCC1=S | 57.5 ± 0.6 |
| C=C[C@]1(S)C[C@@H]1CS | 76.8 ± 2.1 |
| C1=C2CC2CSC1.S | 82.8 ± 2.1 |
| CCSCC1CC1=S | 87.4 ± 0.6 |